Calculated reactions (gas phase, electronic energies; ±3 kJ/mol)

From CC(=S)CSC(C)OCN
  C=N.CC(=S)CSC(C)O   barrier 229 kJ/mol
  CC(=S)CSCN.CC=O   barrier 231 kJ/mol  (loss of acetaldehyde)
  C=COCN.CC(=S)CS   barrier 238 kJ/mol
  C=C(S)CSC(C)OCN   barrier 256 kJ/mol  ([1,3] hydrogen shift)
  C=CSCC(C)=S.NCO   barrier 303 kJ/mol